Lowest calculated barriers found (gas phase, no zero-point energy; products apart; closed-shell steps only)

CS[C@@H](Br)CC[C@@H]1CO1

| product | reaction energy (kcal/mol) | barrier (kcal/mol) |
|---|---|---|
| CSC(Br)CCCC=O | -21.3 ± 0.6 | 61.1 ± 2.1 |
| CSC(Br)CCC(C)=O | -28.3 ± 0.6 | 62.8 ± 2.1 |
| CSC(Br)C/C=C\CO | -9.2 ± 0.6 | 64.2 ± 0.7 |
| CSC(Br)C/C=C/CO | -9.2 ± 0.6 | 65.0 ± 0.6 |


N#CCCCBr

| product | reaction energy (kcal/mol) | barrier (kcal/mol) |
|---|---|---|
| Br.C=CCC#N | 22.2 ± 0.5 | 62.2 ± 0.5 |
| C=C=N.C=CBr | 53.6 ± 0.4 | 75.0 ± 0.4 |
| BrN=C1CCC1 | 38.5 ± 0.4 | 86.6 ± 2.1 |
| BrC1CC[C]N1 | 39.4 ± 0.4 | 88.6 ± 0.5 |
| N=C=CCCBr | 27.4 ± 0.4 | 93.3 ± 0.4 |
| N=C1CCC1Br | 22.3 ± 0.4 | 103.2 ± 0.5 |
| C#N.C=CCBr | 31.8 ± 0.4 | 105.1 ± 0.4 |
| [C-]#[N+]C(C)CBr | 22.4 ± 0.4 | 111.6 ± 0.4 |


C=C[C@@H](CC#N)C[C@@H](C=C)C(F)(F)F

| product | reaction energy (kcal/mol) | barrier (kcal/mol) |
|---|---|---|
| C=C[C@H]1C=C=N[C@@H](C)[C@@H](C(F)(F)F)C1 | 25.8 ± 1.0 | 61.5 ± 1.0 |


CCN(OC)C(C)(C)C=O

| product | reaction energy (kcal/mol) | barrier (kcal/mol) |
|---|---|---|
| C/C=N\C(C)(C)C=O.CO | -16.3 ± 0.7 | 60.7 ± 0.7 |
| CCN1OCC(O)C1(C)C | -10.8 ± 0.7 | 82.7 ± 0.7 |
| CON1CCC(O)C1(C)C | -9.5 ± 0.7 | 88.5 ± 0.7 |